Calculated reaction path (electronic energies, gas phase; from a machine-learned potential, ±3 kJ/mol)

CC[C@@H]1C=C[C@@H](CC(=O)O)C=C1 → CC[C@H]1C=C[C@@H]2CC(=O)O[C@@H]2C1

Reactant (Å):
C -0.575 -0.742 0.752
C 0.386 -0.050 1.364
C 1.124 1.091 0.730
C 0.748 1.273 -0.711
C -0.210 0.572 -1.317
C -1.056 -0.463 -0.640
C 2.653 0.951 0.911
C 3.183 -0.302 0.276
O 3.244 -1.380 0.809
O 3.582 -0.100 -0.998
C -2.533 -0.031 -0.666
C -3.491 -1.088 -0.135
H -1.045 -1.561 1.282
H 0.682 -0.324 2.369
H 0.866 2.011 1.269
H 1.304 2.014 -1.270
H -0.426 0.767 -2.361
H -0.992 -1.395 -1.216
H 2.884 0.900 1.974
H 3.148 1.818 0.477
H 3.865 -0.962 -1.329
H -2.633 0.891 -0.089
H -2.796 0.214 -1.698
H -3.317 -1.291 0.920
H -4.524 -0.761 -0.241
H -3.380 -2.024 -0.682

Transition state (Å), 246 kJ/mol above it:
C -0.079 -0.763 0.452
C 0.485 0.103 1.410
C 1.206 1.342 0.953
C 0.565 1.912 -0.279
C -0.246 1.222 -1.079
C -0.687 -0.185 -0.835
C 2.721 0.965 0.661
C 2.650 -0.540 0.759
O 2.381 -0.964 1.906
O 2.424 -1.203 -0.299
C -2.220 -0.267 -0.795
C -2.760 -1.688 -0.879
H -0.632 -1.595 0.874
H 0.363 -0.070 2.467
H 1.190 2.073 1.759
H 0.836 2.930 -0.530
H -0.634 1.695 -1.974
H -0.352 -0.792 -1.682
H 3.360 1.382 1.434
H 3.015 1.319 -0.324
H 0.999 -1.215 0.025
H -2.576 0.227 0.111
H -2.607 0.309 -1.638
H -2.445 -2.298 -0.033
H -3.849 -1.687 -0.892
H -2.414 -2.177 -1.789

Product (Å), at -37 kJ/mol:
C 0.148 -0.937 -0.267
C 0.704 -0.238 0.958
C 1.338 1.112 0.610
C 0.607 1.843 -0.472
C -0.401 1.312 -1.168
C -0.917 -0.085 -0.961
C 2.776 0.704 0.291
C 2.980 -0.536 1.140
O 1.773 -1.020 1.527
O 4.009 -1.056 1.455
C -2.264 -0.056 -0.225
C -2.962 -1.408 -0.178
H -0.242 -1.914 0.017
H -0.052 -0.143 1.734
H 1.355 1.728 1.513
H 0.922 2.859 -0.675
H -0.897 1.914 -1.921
H -1.103 -0.523 -1.947
H 3.531 1.449 0.523
H 2.888 0.418 -0.756
H 0.970 -1.113 -0.965
H -2.118 0.329 0.785
H -2.911 0.665 -0.732
H -2.388 -2.142 0.387
H -3.939 -1.324 0.295
H -3.111 -1.803 -1.183

Changing bonds at start, saddle and product (Å; atoms numbered as listed): O10–H21 0.97, 1.46, 3.88; C1–H21 4.91, 1.24, 1.09; C2–O9 3.20, 2.23, 1.44


CP(C)C1=CC(=O)C=CC1([O-])CC#N → CP(C)C1=CC([O-])=CC(CC#N)C1=O ([1,2] shift of a group)

Reactant (Å):
O 1.037 -0.807 -0.977
C 0.159 0.180 -0.790
C 0.668 1.477 -1.389
C 0.696 2.671 -0.780
C 0.178 2.828 0.581
O 0.121 3.923 1.139
C -0.228 1.595 1.275
C -0.214 0.381 0.689
P -0.434 -1.029 1.846
C 1.352 -1.421 2.072
C -0.863 -2.467 0.783
H 1.057 1.351 -2.394
H 1.107 3.558 -1.246
H -0.479 1.716 2.324
H 1.442 -2.357 2.629
H 1.824 -0.626 2.650
H 1.817 -1.497 1.088
H -0.709 -3.364 1.385
H -0.220 -2.479 -0.097
H -1.915 -2.438 0.499
C -1.234 -0.087 -1.524
C -1.066 -0.213 -2.969
N -0.961 -0.276 -4.119
H -1.629 -1.027 -1.148
H -1.956 0.709 -1.328

Transition state (Å), 41 kJ/mol above it:
O 1.323 -0.878 -0.826
C 0.704 0.139 -0.499
C 0.633 1.337 -1.343
C 0.446 2.601 -0.821
C 0.031 2.777 0.533
O -0.177 3.874 1.086
C -0.194 1.530 1.301
C 0.078 0.285 0.844
P -0.206 -1.121 1.973
C 1.505 -1.774 2.175
C -0.864 -2.397 0.822
H 1.024 1.204 -2.344
H 0.523 3.479 -1.448
H -0.600 1.671 2.298
H 1.457 -2.699 2.753
H 2.095 -1.051 2.739
H 1.973 -1.955 1.211
H -0.911 -3.347 1.355
H -0.232 -2.500 -0.060
H -1.877 -2.130 0.523
C -1.359 0.319 -1.791
C -1.245 0.232 -3.200
N -1.085 0.174 -4.354
H -1.567 -0.629 -1.311
H -1.928 1.159 -1.418

Product (Å), at -44 kJ/mol:
O 0.659 -1.287 -0.715
C 0.367 -0.147 -0.358
C 0.400 0.981 -1.388
C 0.045 2.352 -0.921
C -0.312 2.644 0.385
O -0.612 3.768 0.891
C -0.340 1.476 1.300
C -0.029 0.181 1.012
P -0.153 -1.052 2.345
C 1.484 -1.894 2.244
C -1.196 -2.355 1.564
H 1.430 0.950 -1.770
H 0.103 3.157 -1.646
H -0.644 1.726 2.313
H 1.494 -2.727 2.949
H 2.260 -1.190 2.541
H 1.687 -2.256 1.238
H -1.256 -3.209 2.242
H -0.792 -2.672 0.605
H -2.203 -1.964 1.426
C -0.499 0.505 -2.554
C -0.345 1.330 -3.749
N -0.208 1.960 -4.710
H -0.247 -0.525 -2.812
H -1.541 0.548 -2.237

Changing bonds at start, saddle and product (Å; atoms numbered as listed): C2–C21 1.60, 2.44, 2.45; C3–C21 2.47, 2.28, 1.55